Calculated reactions, lowest barriers found (electronic energies, gas phase; reactants and products apart; closed-shell steps only; machine-learned potential)

**CCNCO/C=C(\N)C#N**

| product | reaction energy (kcal/mol) | barrier (kcal/mol) | kind |
|---|---|---|---|
| CCNC[NH2+]/C(C#N)=C\[O-] | 7.7 ± 0.7 | 34.2 ± 0.7 | [1,4] shift of a group |
| CCNCOC=C=N.[C-]#[NH+] | 59.3 ± 0.7 | 85.0 ± 0.7 |  |

* * *

**C=Cc1ccccc1.[SiH4]**

| product | reaction energy (kcal/mol) | barrier (kcal/mol) | kind |
|---|---|---|---|
| C/C=C1/C=CC=CC1[SiH3] | -1.5 ± 0.6 | 39.7 ± 0.6 | addition |
| [SiH3]C/C=C1/C=CC=CC1 | -0.5 ± 0.6 | 42.1 ± 0.7 | addition |
| C=CC1([SiH3])C=CCC=C1 | 8.7 ± 0.7 | 48.5 ± 0.7 | addition |
| C=CC1=CCC=CC1[SiH3] | 2.7 ± 0.7 | 49.4 ± 0.7 | addition |
| [SiH3]CCc1ccccc1 | -28.4 ± 0.6 | 49.9 ± 0.7 | addition |
| C=C[C@H]1C=CC=C[C@@H]1[SiH3] | 8.2 ± 0.6 | 94.9 ± 0.6 | addition |

* * *

**CC1=C=CC(N)=C1N**

| product | reaction energy (kcal/mol) | barrier (kcal/mol) | kind |
|---|---|---|---|
| CC1=C(N)C(N)=C=C1 | 0.9 ± 2.1 | 56.4 ± 2.1 | [1,5] hydrogen shift |
| CC1=C(N)C(=N)C=C1 | -60.2 ± 2.1 | 69.3 ± 2.1 | [1,5] hydrogen shift |
| CC1=CC=C(N)C1=N | -60.5 ± 2.1 | 70.5 ± 2.1 | [1,5] hydrogen shift |
| CC1=C=CC(N)C1=N | 4.3 ± 2.1 | 84.3 ± 2.1 | [1,3] hydrogen shift |

* * *

**CCC(C)(C)C(C)C(=O)Cl**

| product | reaction energy (kcal/mol) | barrier (kcal/mol) | kind |
|---|---|---|---|
| CCC(C)(C)C(C)=C=O.Cl | 27.2 ± 0.7 | 40.0 ± 0.7 | loss of hydrogen chloride |
| C/C=C(\O)Cl.C=C(C)CC | 40.1 ± 0.7 | 62.5 ± 0.7 |  |
| CCC(C)(C)/C(C)=C(/O)Cl | 23.1 ± 0.7 | 80.7 ± 0.7 | [1,3] hydrogen shift |
| C[C@H]1C(C)(C)CC[C@]1(O)Cl | 0.8 ± 0.7 | 81.9 ± 0.7 |  |

* * *

**C=C.O**

| product | reaction energy (kcal/mol) | barrier (kcal/mol) | kind |
|---|---|---|---|
| CCO | -14.1 ± 0.2 | 56.9 ± 0.2 | addition |

* * *

**C=C[Si](C)(C)C.CP(C)C**

| product | reaction energy (kcal/mol) | barrier (kcal/mol) | kind |
|---|---|---|---|
| CC(CP(C)C)[Si](C)(C)C | -21.4 ± 0.7 | 65.4 ± 2.1 | addition |
| CCC(P(C)C)[Si](C)(C)C | -21.8 ± 0.7 | 68.5 ± 2.2 |  |
| C.C=C[Si](C)(C)CP(C)C | -2.3 ± 0.7 | 89.9 ± 0.7 |  |
| C.C=C(P(C)C)[Si](C)(C)C | -2.7 ± 0.7 | 103.2 ± 0.7 |  |

* * *

**O=NC1(C(=O)CS)NCO1**

| product | reaction energy (kcal/mol) | barrier (kcal/mol) | kind |
|---|---|---|---|
| C=N.O=NC(=O)C(=O)CS | 8.0 ± 2.1 | 35.0 ± 0.7 | retro-[2+2] cycloaddition |
| C=O.N=C(N=O)C(=O)CS | 7.2 ± 0.7 | 38.3 ± 0.7 | retro-[2+2] cycloaddition |
| C=NC(O)(N=O)C(=O)CS | -16.3 ± 0.7 | 82.1 ± 0.7 |  |

* * *

**C=COC(C)=O.CC(=O)O**

| product | reaction energy (kcal/mol) | barrier (kcal/mol) | kind |
|---|---|---|---|
| CC(=O)OC(C)OC(C)=O | -21.0 ± 0.4 | 34.0 ± 0.5 | addition |
| CC(=O)OCCOC(C)=O | -15.6 ± 0.4 | 41.6 ± 0.4 | addition |

* * *

**C=C/C=C/OC.C=CCC#N**

| product | reaction energy (kcal/mol) | barrier (kcal/mol) | kind |
|---|---|---|---|
| CO[C@H]1C=CC[C@@H](CC#N)C1 | -40.9 ± 0.8 | 22.9 ± 0.8 | [4+2] cycloaddition |

* * *

**CC(=S)CC1(C)CO1**

| product | reaction energy (kcal/mol) | barrier (kcal/mol) | kind |
|---|---|---|---|
| C=C(C)SCC(C)=O | -21.1 ± 0.6 | 34.9 ± 0.6 |  |
| CC(=S)/C=C(/C)CO | -12.0 ± 0.6 | 52.7 ± 0.6 |  |
| CC(=S)/C=C(\C)CO | -9.2 ± 0.6 | 56.5 ± 0.6 |  |
| C/C(S)=C\C1(C)CO1 | 4.3 ± 0.6 | 57.9 ± 0.6 | [1,3] hydrogen shift |
| C=C(S)CC1(C)CO1 | 3.3 ± 0.6 | 59.7 ± 0.6 | [1,3] hydrogen shift |
| C=C(CO)CC(C)=S | -6.6 ± 0.6 | 60.3 ± 0.6 |  |

* * *

**C=C=C(NCN)OCC**

| product | reaction energy (kcal/mol) | barrier (kcal/mol) | kind |
|---|---|---|---|
| C=C.C=CC(=O)NCN | -22.4 ± 0.6 | 38.8 ± 0.7 | loss of ethylene |
| C=CC(=N)OCC.C=N | -9.6 ± 0.6 | 39.4 ± 0.6 |  |
| C=C=C(N=C)OCC.N | 14.1 ± 0.6 | 50.1 ± 0.6 | loss of ammonia |
| C=C(CC)C(=O)NCN | -51.8 ± 0.6 | 55.0 ± 0.6 | [1,3] shift of a group |
| CCOC1=C(C)N1CN | 34.6 ± 0.6 | 62.6 ± 0.7 |  |
| C=C=C(N)OCC.C=N | 19.2 ± 0.6 | 63.5 ± 0.6 |  |
| C=C(CN)C(=N)OCC | -33.3 ± 0.6 | 68.6 ± 0.6 | [1,3] shift of a group |

* * *

**C=C/C(OC)=C(\N)F**

| product | reaction energy (kcal/mol) | barrier (kcal/mol) | kind |
|---|---|---|---|
| C/C=C(/OC)C(=N)F | -12.0 ± 0.6 | 28.9 ± 0.6 | [1,5] hydrogen shift |
| COC1=CCC1(N)F | 1.2 ± 0.6 | 40.5 ± 0.6 | ring closure (ring of 4) |
| C=CC(=C=N)OC.F | 21.6 ± 0.6 | 56.6 ± 0.6 | loss of hydrogen fluoride |
| C=CC(OC)C(=N)F | -6.7 ± 0.6 | 65.1 ± 0.6 | [1,3] hydrogen shift |
| COC1(C(=N)F)CC1 | -3.9 ± 0.6 | 72.4 ± 2.1 |  |